Easiest reactions found, calculated (electronic energies, gas phase; relative to the pair in contact; products in contact; machine-learned potential)

# COc1ccc(C2=CC2)cc1.C[O-]

| product | barrier (kcal/mol) | reaction energy (kcal/mol) | kind |
|---|---|---|---|
| CO.COc1[c-]cc(C2=CC2)cc1 | 6.4 ± 0.5 | 5.2 ± 0.6 | hydrogen transfer between molecules |
| C=C[C-](OC)c1ccc(OC)cc1 | 44.5 ± 0.5 | -34.7 ± 0.6 |  |

# C=[O+]C.FC(F)(F)OC1=CC1

| product | barrier (kcal/mol) | reaction energy (kcal/mol) | kind |
|---|---|---|---|
| COC.FC(F)(F)[O+]=C1C=C1 | 6.0 ± 0.8 | -21.2 ± 0.8 | hydrogen transfer between molecules |

# C=[O+]C.CS(=O)(=O)C1=CC1

| product | barrier (kcal/mol) | reaction energy (kcal/mol) | kind |
|---|---|---|---|
| C=O.C[O+]=S(C)(=O)C1=CC1 | 53.8 ± 0.7 | 6.3 ± 0.7 | substitution at carbon |

# C=[O+]C.CC(=O)C1=CC1

| product | barrier (kcal/mol) | reaction energy (kcal/mol) | kind |
|---|---|---|---|
| C/[O+]=C(\C)C1=CC1.C=O | 48.1 ± 0.4 | -7.0 ± 0.4 | substitution at carbon |

# C=[O+]C.COC(=O)C1=CC1

| product | barrier (kcal/mol) | reaction energy (kcal/mol) | kind |
|---|---|---|---|
| C=O.CO/C(=[O+]\C)C1=CC1 | 8.0 ± 0.4 | -17.0 ± 0.4 | substitution at carbon |

# C=CCC1=CC1.O=N[O-]

| product | barrier (kcal/mol) | reaction energy (kcal/mol) | kind |
|---|---|---|---|
| C=CCC1(ON=O)[CH-]C1 | 23.4 ± 0.6 | 19.8 ± 0.7 | addition |
| C=CC[C-]1CC1ON=O | 27.0 ± 0.6 | 18.9 ± 0.6 | addition |
| C=CCC(=C)C=O.[N-]=O | 34.2 ± 0.7 | -16.7 ± 2.1 |  |
| C=CC/[C-]=C/CON=O | 34.9 ± 0.6 | 11.7 ± 0.6 |  |

# O=N[O-].OCCC1=CC1

| product | barrier (kcal/mol) | reaction energy (kcal/mol) | kind |
|---|---|---|---|
| O=NOC1(CCO)[CH-]C1 | 27.7 ± 0.6 | 22.4 ± 0.6 | addition |
| [CH2-]/C=C(\CCO)ON=O | 39.5 ± 0.7 | 1.5 ± 0.6 |  |
| [CH-]=C(CCO)CON=O | 43.2 ± 0.7 | 22.8 ± 0.7 |  |
| O=NOCCC1=CC1.[OH-] | 55.3 ± 0.7 | 42.6 ± 0.6 | substitution at carbon |
| C=C/C=C\CO.O=N[O-] | 56.0 ± 0.6 | -22.9 ± 0.6 |  |

# O=CC1=CC1.O=[N+]=O

| product | barrier (kcal/mol) | reaction energy (kcal/mol) | kind |
|---|---|---|---|
| C#CC[N+](=O)OC=O | 15.2 ± 0.6 | -31.0 ± 0.6 |  |
| O=C[C+]1C=C1.O=[NH+][O-] | 19.4 ± 0.6 | -28.8 ± 0.6 | hydrogen transfer between molecules |

# C1=C(C2CO2)C1.O=[N+]=O

| product | barrier (kcal/mol) | reaction energy (kcal/mol) | kind |
|---|---|---|---|
| C1=C(C2CO2)[CH+]1.O=[NH+][O-] | 10.1 ± 0.6 | -42.5 ± 0.6 | hydrogen transfer between molecules |

# Nc1ccc(C2=CC2)cc1.O=[N+]=O

| product | barrier (kcal/mol) | reaction energy (kcal/mol) | kind |
|---|---|---|---|
| [NH2+]=C1C=CC(=C2CC2ON=O)C=C1 | 11.3 ± 2.2 | -41.7 ± 0.9 | addition |

# N#CC1=CC1.O=[N+]=O

| product | barrier (kcal/mol) | reaction energy (kcal/mol) | kind |
|---|---|---|---|
| N#[O+].[O-][N+]#CC1=CC1 | 36.9 ± 0.6 | 8.8 ± 0.6 | substitution at oxygen |

# C=[OH+].FC(F)(F)c1ccc(C2=CC2)cc1

| product | barrier (kcal/mol) | reaction energy (kcal/mol) | kind |
|---|---|---|---|
| C=O.F.F[C+](F)c1ccc(C2=CC2)cc1 | 8.6 ± 1.1 | -2.2 ± 1.1 | loss of hydrogen fluoride |